Calculated start, saddle point and product (electronic energies, gas phase; machine-learned potential, ±0.6 kcal/mol)

COCC(C)(Cl)CO → C=C(CO)COC.Cl (loss of hydrogen chloride)

Start (Å)
C -0.811 -2.022 -1.998
O -0.819 -0.765 -1.361
C 0.097 -0.722 -0.300
C 0.183 0.683 0.260
C -1.178 1.267 0.575
Cl 0.982 1.731 -0.984
C 1.105 0.674 1.477
O 1.324 1.950 2.023
H 0.170 -2.234 -2.432
H -1.065 -2.822 -1.296
H -1.555 -1.988 -2.787
H 1.090 -1.045 -0.634
H -0.227 -1.394 0.508
H -1.068 2.251 1.022
H -1.688 0.613 1.285
H -1.779 1.335 -0.327
H 2.048 0.189 1.206
H 0.628 0.084 2.260
H 1.713 2.491 1.329

Saddle point (Å), 47.6 kcal/mol above the start
C -0.989 -2.299 -1.603
O -1.160 -1.182 -0.748
C 0.024 -0.849 -0.099
C -0.069 0.452 0.586
C -1.112 1.361 0.315
Cl 1.500 1.994 -1.260
C 1.016 0.777 1.550
O 1.213 2.136 1.737
H -0.215 -2.101 -2.347
H -0.721 -3.190 -1.029
H -1.939 -2.463 -2.100
H 0.864 -0.724 -0.800
H 0.327 -1.607 0.640
H -1.220 2.164 1.034
H -2.001 0.942 -0.137
H -0.453 1.814 -0.532
H 1.926 0.243 1.266
H 0.661 0.344 2.497
H 1.496 2.461 0.855

Product (Å), 17.9 kcal/mol from the start
C -1.104 -2.430 -1.438
O -1.221 -1.202 -0.754
C -0.059 -0.908 -0.028
C -0.150 0.446 0.606
C -1.175 1.276 0.404
Cl 1.522 2.489 -1.590
C 1.029 0.795 1.478
O 1.072 2.143 1.887
H -0.294 -2.394 -2.171
H -0.914 -3.254 -0.743
H -2.044 -2.605 -1.950
H 0.819 -0.934 -0.690
H 0.109 -1.667 0.749
H -1.189 2.242 0.886
H -2.006 0.981 -0.218
H 0.480 1.916 -1.088
H 1.953 0.514 0.960
H 0.983 0.199 2.391
H 1.337 2.671 1.129

Bond lengths, start to saddle to product (Å; atoms in order): C4–Cl6 1.81, 2.87, 3.43; C5–H16 1.09, 1.17, 2.32; Cl6–H16 2.86, 2.09, 1.29


CC1PN(N)CCC1=S → C[C@H]1P=[N+](N)CC[C@H]1[S-] (hydrogen shift)

Start (Å)
C 0.540 0.916 2.048
C -0.032 -0.382 1.469
P -1.543 -0.014 0.452
N -0.761 0.647 -0.924
N -1.638 1.212 -1.904
C 0.275 -0.145 -1.572
C 1.429 -0.428 -0.607
C 0.944 -1.143 0.623
S 1.371 -2.674 0.962
H 1.458 0.712 2.598
H -0.179 1.362 2.734
H 0.755 1.642 1.267
H -0.367 -1.033 2.277
H -1.739 -1.367 0.030
H -2.425 0.594 -2.080
H -2.009 2.071 -1.520
H -0.126 -1.099 -1.944
H 0.637 0.427 -2.423
H 2.177 -1.037 -1.108
H 1.881 0.523 -0.322

Saddle point (Å), 42.6 kcal/mol above the start
C 0.703 0.988 1.885
C -0.085 -0.255 1.527
P -1.572 -0.115 0.466
N -0.912 0.704 -0.854
N -1.861 1.182 -1.810
C 0.223 0.098 -1.561
C 1.207 -0.600 -0.627
C 0.542 -1.276 0.577
S 1.301 -2.675 1.239
H 1.669 0.709 2.305
H 0.167 1.573 2.631
H 0.871 1.626 1.019
H -0.404 -0.789 2.424
H -0.509 -1.722 0.111
H -2.512 0.441 -2.062
H -2.390 1.924 -1.375
H -0.186 -0.644 -2.257
H 0.708 0.874 -2.151
H 1.740 -1.359 -1.193
H 1.947 0.100 -0.241

Product (Å), 33.6 kcal/mol from the start
C 0.610 0.706 2.060
C -0.221 -0.400 1.406
P -1.680 0.290 0.506
N -0.907 0.781 -0.920
N -1.724 1.499 -1.841
C 0.088 -0.013 -1.625
C 1.177 -0.547 -0.706
C 0.581 -1.322 0.472
S 1.887 -2.213 1.327
H 1.493 0.286 2.542
H 0.017 1.219 2.816
H 0.927 1.450 1.331
H -0.657 -1.019 2.195
H -0.097 -2.080 0.061
H -2.566 0.963 -2.040
H -2.016 2.354 -1.385
H -0.400 -0.859 -2.128
H 0.520 0.624 -2.395
H 1.821 -1.203 -1.291
H 1.795 0.270 -0.333

Bond lengths, start to saddle to product (Å; atoms in order): P3–H14 1.43, 1.96, 2.88; C8–H14 2.76, 1.23, 1.10


CCCC1=C(C)NCO1 → C=C.C=C1OCNC1C (loss of ethylene)

Start (Å)
C 1.220 2.174 -0.282
C 1.366 1.150 -1.397
C 0.146 0.232 -1.514
C -0.041 -0.613 -0.309
C -0.990 -0.655 0.632
C -2.215 0.162 0.807
N -0.646 -1.661 1.609
C 0.394 -2.398 0.921
O 0.982 -1.510 -0.043
H 2.095 2.818 -0.221
H 0.347 2.808 -0.447
H 1.097 1.683 0.683
H 2.251 0.537 -1.226
H 1.511 1.658 -2.351
H 0.259 -0.416 -2.386
H -0.754 0.830 -1.665
H -2.185 0.711 1.751
H -3.103 -0.469 0.826
H -2.317 0.887 0.002
H -0.284 -1.215 2.447
H -0.063 -3.222 0.366
H 1.166 -2.764 1.592

Saddle point (Å), 61.3 kcal/mol above the start
C 1.039 1.883 0.110
C 1.324 1.428 -1.191
C 0.090 -0.018 -1.796
C -0.061 -0.772 -0.645
C -0.663 -0.241 0.537
C -2.092 0.236 0.578
N -0.228 -1.112 1.638
C 0.431 -2.207 0.965
O 0.882 -1.708 -0.311
H 1.744 1.669 0.904
H 0.449 2.781 0.240
H 0.037 0.810 0.557
H 2.242 0.873 -1.336
H 1.062 2.071 -2.020
H 0.636 -0.443 -2.627
H -0.758 0.595 -2.069
H -2.253 0.862 1.454
H -2.777 -0.608 0.631
H -2.324 0.824 -0.309
H 0.446 -0.609 2.202
H -0.281 -3.010 0.767
H 1.290 -2.581 1.514

Product (Å), 24.0 kcal/mol from the start
C 2.437 1.846 1.362
C 2.483 1.177 0.210
C -0.373 -0.042 -2.419
C -0.366 -0.457 -1.154
C -1.105 0.126 0.036
C -2.588 -0.211 0.013
N -0.429 -0.497 1.185
C 0.031 -1.751 0.655
O 0.363 -1.531 -0.732
H 3.054 1.566 2.202
H 1.782 2.696 1.494
H -0.972 1.206 0.082
H 3.139 0.327 0.078
H 1.866 1.450 -0.634
H 0.187 -0.559 -3.182
H -0.952 0.826 -2.690
H -3.076 0.197 0.896
H -2.736 -1.291 0.005
H -3.055 0.198 -0.880
H 0.387 0.063 1.405
H -0.758 -2.502 0.696
H 0.919 -2.111 1.165

Bond lengths, start to saddle to product (Å; atoms in order): C1–H12 1.09, 1.53, 3.70; C2–C3 1.53, 1.99, 4.07; C5–H12 3.13, 1.26, 1.09